Computed reactant, transition state and product (gas phase, electronic energies; from a machine-learned potential, ±3 kJ/mol)

O=CC/N=C(\O)CCO → O=C(CCO)N1CC1O

Start (Å)
O 2.626 1.292 -1.155
C 1.539 1.818 -1.287
C 0.318 1.024 -1.685
N -0.285 0.424 -0.498
C 0.318 -0.561 0.049
O 1.507 -1.079 -0.303
C -0.290 -1.296 1.204
C -1.742 -0.934 1.463
O -1.903 0.420 1.827
H 1.414 2.888 -1.065
H 0.628 0.265 -2.409
H -0.420 1.676 -2.148
H 2.028 -0.438 -0.818
H 0.313 -1.082 2.089
H -0.189 -2.365 1.004
H -2.116 -1.529 2.293
H -2.341 -1.173 0.578
H -1.578 0.918 1.067

Saddle point (Å), 93 kJ/mol above the start
O 2.434 1.004 -0.879
C 1.299 1.559 -1.126
C 0.241 0.898 -1.865
N -0.246 0.495 -0.528
C 0.363 -0.615 -0.051
O 1.382 -1.146 -0.559
C -0.219 -1.207 1.208
C -1.660 -0.818 1.500
O -1.804 0.555 1.796
H 1.151 2.548 -0.711
H 0.568 0.080 -2.500
H -0.475 1.557 -2.339
H 2.256 -0.016 -0.945
H 0.418 -0.884 2.035
H -0.116 -2.288 1.127
H -2.005 -1.363 2.376
H -2.296 -1.104 0.656
H -1.468 1.012 1.014

Product (Å), +65 kJ/mol from the start
O 2.203 0.983 -0.243
C 0.972 1.431 -0.672
C 0.405 1.005 -1.966
N -0.174 0.506 -0.716
C 0.073 -0.846 -0.375
O 0.316 -1.688 -1.207
C -0.076 -1.121 1.095
C -1.496 -0.837 1.593
O -1.814 0.537 1.620
H 0.756 2.400 -0.250
H 0.974 0.280 -2.537
H -0.228 1.664 -2.538
H 2.530 0.310 -0.845
H 0.622 -0.486 1.645
H 0.176 -2.165 1.262
H -1.583 -1.193 2.617
H -2.214 -1.396 0.983
H -1.611 0.883 0.743

Changing bonds at start, saddle and product (Å; atoms numbered as listed): O6-H13 0.97, 1.48, 3.00; O1-H13 1.86, 1.04, 0.96; C2-N4 2.43, 1.97, 1.47